Easiest reactions found, calculated (gas phase, electronic energies; products apart; from a machine-learned potential, ±3 kJ/mol)

Start: C/C(N)=C(\C)OC(C)N
* CC(=O)C(C)N.CC=N, barrier 156 kJ/mol, reaction energy +37 kJ/mol
* C/C(N)=C(\C)O.CC=N, barrier 199 kJ/mol, reaction energy +63 kJ/mol
* C=CO/C(C)=C(/C)N.N, barrier 326 kJ/mol, reaction energy +89 kJ/mol  (loss of ammonia)
* C=C=C(C)N.CC(N)O, barrier 330 kJ/mol, reaction energy +143 kJ/mol